Computed reactions, easiest found (electronic energies, gas phase; reactants and products apart; ±0.7 kcal/mol)

reaction, barrier, reaction energy (kcal/mol)
C=COC.COCOCS(C)(=O)=O >> COCOC=S(C)(=O)OC(C)OC  53.3  +33.2
CCO.COCOC[SiH3] >> CCO[SiH2]COCOC.[H][H]  40.9  -19.1
CCO.COCOC[SiH3] >> CC.COCOC[SiH2]O  68.7  -43.9
CCO.COCOC[SiH3] >> CCOC.OCOC[SiH3]  78.5  -1.1
C#CC/C=C/C(C=O)CCl >> C=C1CC1/C=C(/C=O)CCl  52.0  -3.0
C#CC/C=C/C(C=O)CCl >> O=CC(CCl)C1C=CC=C1  68.0  -34.4
C#CC/C=C/C(C=O)CCl >> C#CC/C=C/C(=C/O)CCl  70.2  +2.1
C#CC/C=C/C(C=O)CCl >> C#CC(C=O)CCl.C=C=C  71.2  +37.5
C#CC/C=C/C(C=O)CCl >> O=CC(/C=C/C1C=C1)CCl  74.9  +17.5